Calculated relative energies of isomers, kcal/mol (gas phase, electronic energies; best shapes found; ±0.6 kcal/mol)

COC(=C=C(O)CC#N)CF < C=C=NC(C=C=O)(CF)OC < C=C=NC(C#CO)(CF)OC
0.0, 12.8, 43.0

C=CB1O[C@H]1[C@@H](C)O < C=CBC/C(O)=C/O < C=CB1C[C@@H](O)[C@@H]1O < C=C[B-]1(C=[OH+])CC1O
0.0, 22.4, 25.0, 40.3

N=C(F)C(N)CCl < N=CCNC(F)Cl < CNC(F)(Cl)C=N < N[C@@H]1CN[C@]1(F)Cl < N/C=C(\F)NCCl
0.0, 10.2, 11.9, 12.5, 13.8

CC(=O)CC(O)(O)N=N < CC(O)(O)CC(=O)N=N < C[C@@]1(O)C[C@@](O)(N=N)O1
0.0, 5.8, 12.3